Calculated reactions, lowest barriers found (gas phase, no zero-point energy; products apart; closed-shell steps only; machine-learned potential)

**CCCC/C(O)=C(/N[SiH3])OC**
→ CCCCC(O)=C=N[SiH3].CO: ΔE 1.38 ± 0.03 eV   activation energy 2.54 ± 0.03 eV
→ CCCCC(=O)C(N[SiH3])OC: ΔE -0.42 ± 0.03 eV   activation energy 2.94 ± 0.03 eV

* * *

**ClCS[SiH2]Cl**
→ C=S.Cl[SiH2]Cl: ΔE 0.45 ± 0.02 eV   activation energy 1.88 ± 0.02 eV
→ Cl.ClC1[SiH2]S1: ΔE 2.24 ± 0.02 eV   activation energy 3.16 ± 0.02 eV
→ Cl[C@H]1S[Si@H]1Cl.[H][H]: ΔE 1.45 ± 0.02 eV   activation energy 3.27 ± 0.02 eV

* * *

**C#CN(OC)N(O)O**
→ C=C=NOC.O=NO: ΔE -1.45 ± 0.02 eV   activation energy 0.69 ± 0.03 eV
→ C=C=NN(O)O.C=O: ΔE -1.48 ± 0.02 eV   activation energy 1.12 ± 0.02 eV
→ C#CN(N=O)OC.O: ΔE -1.05 ± 0.02 eV   activation energy 1.26 ± 0.02 eV

* * *

**NC(F)(C=C=O)COO**
→ F.N=C(C=C=O)COO: ΔE 0.44 ± 0.03 eV   activation energy 1.73 ± 0.03 eV

* * *

**O=C(Br)C1C=CC1**
→ C=C/C=C/C(=O)Br: ΔE -0.56 ± 0.02 eV   activation energy 1.40 ± 0.02 eV
→ C=C/C=C\C(=O)Br: ΔE -0.49 ± 0.02 eV   activation energy 1.44 ± 0.02 eV
→ Br.O=C=C1C=CC1: ΔE 1.41 ± 0.02 eV   activation energy 1.87 ± 0.02 eV
→ O=C1CC=CC1Br: ΔE -0.84 ± 0.02 eV   activation energy 2.58 ± 0.02 eV
→ Br[C@@H]1[C@@H]2C[C@H]12.[C-]#[O+]: ΔE 1.10 ± 0.02 eV   activation energy 2.85 ± 0.02 eV
→ O[C@@]1(Br)[C@H]2C=C[C@H]21: ΔE 1.74 ± 0.02 eV   activation energy 3.15 ± 0.02 eV
→ O=C=CC/C=C\Br: ΔE 0.17 ± 0.02 eV   activation energy 3.38 ± 0.02 eV

* * *

**C=C=C(CC)C(N)=S**
→ C=C=C(CC)C(=N)S: ΔE 0.49 ± 0.02 eV   activation energy 1.76 ± 0.02 eV
→ C#C/C(CC)=C(/N)S: ΔE 0.72 ± 0.02 eV   activation energy 1.86 ± 0.02 eV
→ CC#CCC.N=C=S: ΔE 0.76 ± 0.02 eV   activation energy 2.35 ± 0.02 eV
→ C=CC1(CC)SC1=N: ΔE 0.27 ± 0.02 eV   activation energy 2.38 ± 0.09 eV
→ C#C/C(CC)=C(\[NH3+])[S-]: ΔE 1.35 ± 0.02 eV   activation energy 2.58 ± 0.02 eV
→ NC(=S)C1=CCCC1: ΔE -1.17 ± 0.02 eV   activation energy 4.33 ± 0.03 eV